Calculated reactions (gas phase, electronic energies; products apart; closed-shell steps only; from a machine-learned potential)

C=C=C(C(C)C(=[CH2:3])[CH3:4])[N:1]=[O:2]>>C=C=C1C(C)C(=[CH2:4])[CH2:3][O:2][NH:1]1
broken C4–H5; formed N1–H5, O2–C3
energy change -8.2 ± 0.7 kcal/mol, barrier 44.2 ± 0.7 kcal/mol

C/[CH:1]=C(\F)[C:2](C)(C)[CH2:3][NH2:4]>>C[CH2:1]C(F)=[C:2](C)C.[CH2:3]=[NH:4]
broken C2–C3, N4–H5; formed C1–H5
energy change +22.9 ± 0.6 kcal/mol, barrier 53.4 ± 0.6 kcal/mol

CC(C)(C[NH2:3])/[C:2](F)=[CH:1]/C>>CC1(C)C[NH:3][C:2]1(F)[CH2:1]C
broken N3–H4; formed C1–H4, C2–N3
energy change -0.5 ± 0.6 kcal/mol, barrier 77.1 ± 0.6 kcal/mol

CC(CN)(/[C:2](F)=[CH:1]/C)[CH3:3]>>C[C@]1(CN)[C@:2](F)([CH2:1]C)[CH2:3]1
broken C3–H4; formed C1–H4, C2–C3
energy change +9.9 ± 0.6 kcal/mol, barrier 86.4 ± 2.1 kcal/mol

C/C=C(\F)[C:1](C)(C)[CH2:2][NH2:3]>>C/C=C(\F)[CH:1](C)C.[CH2:2]=[NH:3]
broken C1–C2, N3–H4; formed C1–H4
energy change +23.1 ± 0.6 kcal/mol, barrier 101.4 ± 0.7 kcal/mol

S=[C:1]=C(Br)C1=[N:2]C(Cl)OCC1>>S=[C:1]1C(Br)=C2CCOC(Cl)[N:2]21
formed C1–N2
energy change +10.3 ± 0.8 kcal/mol, barrier 22.4 ± 0.8 kcal/mol

S=C=C(Br)C1=N[CH:1]([Cl:2])OC[CH2:3]1>>S=C=C(Br)C1=[CH:3]CO[CH:1]=N1.[ClH:2]
broken C1–Cl2, C3–H4; formed Cl2–H4
energy change +13.1 ± 0.8 kcal/mol, barrier 30.4 ± 0.8 kcal/mol

S=[C:1]=C(Br)C1=N[CH:2]([Cl:3])OCC1>>S=[C:1](/C(Br)=C1/CCO[CH:2]=N1)[Cl:3]
broken C2–Cl3; formed C1–Cl3
energy change -8.1 ± 0.8 kcal/mol, barrier 34.6 ± 0.8 kcal/mol

Cl[CH:2]1N=C(C(Br)=C=[S:1])CCO1>>Cl[C:2]1=N/C(=C(/Br)[C][SH:1])CCO1
broken C2–H3; formed S1–H3
energy change +31.4 ± 0.8 kcal/mol, barrier 57.7 ± 0.8 kcal/mol

S=C=C(Br)[C:1]1=N[CH:2](Cl)[O:3][CH2:4]C1>>S=C=C(Br)[CH:1](C[CH:4]=[O:3])/N=[CH:2]/Cl
broken C2–O3, C4–H5; formed C1–H5
energy change +11.2 ± 0.8 kcal/mol, barrier 75.9 ± 0.8 kcal/mol

C(=C1CNOC1=[O:2])=[NH:1]>>C(C1=C([OH:2])ONC1)#[N:1]
broken N1–H3; formed O2–H3
energy change -4.5 ± 0.6 kcal/mol, barrier 33.9 ± 0.6 kcal/mol

O=C1ONC[C:3]1=[C:2]=[NH:1]>>O=C1ONC[C:3]12[N:1]=[CH:2]2
broken N1–H4; formed N1–C3, C2–H4
energy change +18.9 ± 0.6 kcal/mol, barrier 64.7 ± 0.6 kcal/mol

CC(C)(C)[N:1](N)[CH2:2][OH:3]>>CC(C)(C)[NH:1]N.[CH2:2]=[O:3]
broken N1–C2, O3–H4; formed N1–H4
energy change +18.4 ± 0.6 kcal/mol, barrier 39.9 ± 0.6 kcal/mol

CC(C)(C)[N:1]([NH2:2])[CH2:3][OH:4]>>CC(C)(C)[N:1]([CH2:3][NH2:2])[OH:4]
broken N1–N2, C3–O4; formed N1–O4, N2–C3
energy change +9.9 ± 0.6 kcal/mol, barrier 86.7 ± 0.6 kcal/mol

CS[CH2:1]O[CH2:2][Br:3]>>CS[CH:1]1O[CH2:2]1.[BrH:3]
broken C1–H4, C2–Br3; formed C1–C2, Br3–H4
energy change +24.5 ± 0.4 kcal/mol, barrier 79.0 ± 2.0 kcal/mol

C[S:1][CH2:2][O:3][CH2:4]Br>>C[S:1][CH2:4]Br.[CH2:2]=[O:3]
broken S1–C2, O3–C4; formed S1–C4
energy change +12.8 ± 0.4 kcal/mol, barrier 79.4 ± 0.5 kcal/mol